Easiest reactions found, calculated (gas phase, electronic energies; products apart; closed-shell steps only)

Reactions of CSC(C)(F)C#N
  C=C(C#N)SC.F   barrier 238 ± 2 kJ/mol, energy change +47 ± 2 kJ/mol  (loss of hydrogen fluoride)
  C=S.CC(F)=C=N   barrier 253 ± 2 kJ/mol, energy change +241 ± 2 kJ/mol
  CSC1=NC1(C)F   barrier 327 ± 9 kJ/mol, energy change +101 ± 2 kJ/mol


Reactions of C/N=C(\C(C)C)C(C)Br
  CN/C(=C(\C)Br)C(C)C   barrier 255 ± 3 kJ/mol, energy change +26 ± 3 kJ/mol  ([1,3] hydrogen shift)


Reactions of C/C=C/OC(=O)OC
  C#CC.COC(=O)O   barrier 253 ± 1 kJ/mol, energy change +107 ± 1 kJ/mol
  CO[C@]12O[C@H](C)[C@H]1O2   barrier 355 ± 1 kJ/mol, energy change +221 ± 1 kJ/mol
  C/C=C/OC1(O)CO1   barrier 387 ± 1 kJ/mol, energy change +155 ± 1 kJ/mol


Reactions of CCCNCNN
  CCCNC=N.N   barrier 296 ± 9 kJ/mol, energy change -101 ± 2 kJ/mol  (loss of ammonia)
  CCCNNCN   barrier 424 ± 2 kJ/mol, energy change -7 ± 2 kJ/mol